Loss of formaldehyde, calculated barrier (gas phase, electronic energies; closed-shell steps only)

(barrier; kcal/mol)
CC(C=O)N(N)CO → C=O.CC(C=O)NN: 45.0 ± 0.6
C[SiH](C)C#COCO → C=O.C[SiH](C)C#CO: 46.1 ± 0.6
COC=C=C=C(C)O → C#C/C=C(\C)O.C=O: 48.9 ± 0.4
C[C@H](C#N)[C@H](C=O)CO → C=O.CC(C#N)/C=C\O: 38.4 ± 0.6
C[C@H](C#N)[C@H](C=O)CO → C=O.CC(C#N)/C=C/O: 70.2 ± 0.6
C#C[SiH](OC)OC → C=C=[SiH]OC.C=O: 79.3 ± 0.5
N=CC(N)CO → C=O.N=CCN: 87.2 ± 0.4
CC/C(Cl)=C(/CO)SC → C=O.CC/C(Cl)=C\SC: 88.4 ± 0.7
COC(C)C(=O)SC → C/C=C(\O)SC.C=O: 68.2 ± 0.6
C/C(=C\CCO)P(C)CN → C/C=C(\C)P(C)CN.C=O: 81.9 ± 2.1
C=C1ONCC(CO)C1=C → C=C1ONCC=C1C.C=O: 41.3 ± 0.7
C=C(C)C(CO)CCl → C=C(C)CCCl.C=O: 96.3 ± 0.6